Easiest reactions found, calculated (gas phase, electronic energies; products apart; ±0.6 kcal/mol)

**C=C(N)ON(C#N)CC**
* CCN=C=NCC(N)=O, barrier 11 kcal/mol   ΔE -59 kcal/mol  ([3,3] sigmatropic shift)
* CCN1OC(=N)CC1=N, barrier 68 kcal/mol   ΔE -25 kcal/mol
* C=C1NN[C]N(CC)O1, barrier 73 kcal/mol   ΔE 39 kcal/mol

* * *

**CC(=O)C(C=O)CN**
* C=N.CC(=O)/C=C/O, barrier 38 kcal/mol   ΔE 27 kcal/mol
* C[C@@]1(O)NC[C@H]1C=O, barrier 51 kcal/mol   ΔE 13 kcal/mol
* C[C@@]1(O)NC[C@@H]1C=O, barrier 51 kcal/mol   ΔE 14 kcal/mol
* C=C=O.NC/C=C/O, barrier 57 kcal/mol   ΔE 37 kcal/mol  (loss of ketene)
* C/C(O)=C(/C=O)CN, barrier 57 kcal/mol   ΔE -3 kcal/mol  ([1,3] hydrogen shift)
* C=C1O[C@@H](O)[C@@H]1CN, barrier 62 kcal/mol   ΔE 23 kcal/mol
* C/C(O)=C(\C=O)CN, barrier 62 kcal/mol   ΔE 0 kcal/mol  ([1,3] hydrogen shift)
* CC(=O)/C(=C\O)CN, barrier 62 kcal/mol   ΔE -2 kcal/mol  ([1,3] hydrogen shift)
* CC(=O)/C(=C/O)CN, barrier 66 kcal/mol   ΔE -4 kcal/mol  ([1,3] hydrogen shift)